Isomers by computed energy, eV (gas phase, no zero-point energy; best shapes found)

| isomer | energy |
|---|---|
| C=C(C)C(=O)/C=C/N | 0.00 |
| C=C(C)/C(C=O)=C\N | 0.04 ± 0.02 |
| C=C(C)[C@]12O[C@H]1[C@H]2N | 2.76 ± 0.02 |
| C=C(C)C1(C=N)[CH-][OH+]1 | 4.07 ± 0.02 |

---

| isomer | energy |
|---|---|
| CC(=O)C(C=C=O)ON | 0.00 |
| CC1OC(O)=C=C1ON | 1.05 ± 0.03 |
| C[C@]1(O)C(=C=O)[C@H]1ON | 1.19 ± 0.03 |
| CC(=O)C(C#CO)ON | 1.38 ± 0.03 |
| C/C(O)=C(\C#CO)ON | 1.52 ± 0.03 |

---

| isomer | energy |
|---|---|
| C=C(C)C(=N)/C=N/C | 0.00 |
| C=N/C=C(/N)C(=C)C | 0.19 ± 0.02 |
| C/N=C/C1=NC1(C)C | 0.92 ± 0.02 |
| C=NC1C(=N)C1(C)C | 1.09 ± 0.02 |

---

| isomer | energy |
|---|---|
| C=C1CC1C(C)=O | 0.00 |
| C=C1C=C(C)C1O | 0.11 ± 0.01 |
| C=C1CC1(C)C=O | 0.12 ± 0.01 |
| C=C1CC(=C)C1O | 0.27 ± 0.01 |
| C=C1C[C@]2(C)O[C@H]12 | 0.70 ± 0.01 |
| C=C1[CH-][O+]=C(C)C1 | 1.12 ± 0.09 |
| CC12C=C(CO1)C2 | 3.16 ± 0.01 |